Loss of propene: 12 computed examples (electronic energies, gas phase; products apart; closed-shell steps only; machine-learned potential)

(reaction energy; kcal/mol)
CCCO/C(C)=C(\C)CF | C=CC.CC(=O)C(C)CF | +1.9 ± 0.7
CCC(F)(C=N)C(C)C | C=CC.CC/C(F)=C\N | +30.7 ± 0.6
CC(=C=N)SCC(C)Cl | C=CC.CC(=S)C(=N)Cl | +13.7 ± 0.7
CC(C)NC=S | C=CC.NC=S | +23.2 ± 0.4
C=C(CN=N)C(=O)CCC | C=CC.CC(=C=O)CN=N | +30.1 ± 0.7
C=C/C=C(/C)OC(=C)C | C=C=CC(C)=O.C=CC | +21.1 ± 0.4
CC(C)C(=O)C(C)CS | C=CC.CC(C=O)CS | +31.6 ± 0.6
CC(C)NC=S | C=CC.N=CS | +34.3 ± 0.4
C=CCC(C)(NN)OC | C=CC.CO/C(C)=N\N | +8.0 ± 0.6
CCC(C)B/C=C(\C)CCl | C=CC.CB/C=C(\C)CCl | +20.1 ± 0.7
C=C=C(C=O)C(C)C | C=CC.CC#CC=O | +30.4 ± 0.3
C=C(C)C(=N)NC=O | C=CC.N=C=NC=O | +32.8 ± 0.6